Isomers by computed energy, kJ/mol (gas phase, electronic energies; best shapes found; from a machine-learned potential, ±2 kJ/mol)

isomer,energy
CCOC(F)(Br)NN,0
CC[NH+](N)C([O-])(F)Br,6
CC[OH+]C(F)(Br)[N-]N,274

isomer,energy
N/C=C(/C=O)C(F)=S,0
N/C=C/C(=O)C(F)=S,51
N/C=C1\O\C1=C(/F)S,299
N[C@H]1[C@H]2O[C@@]12C(F)=S,308
[NH2+]=CC1O/C1=C(\F)[S-],355